Loss of chloride, calculated barrier and reaction energy (gas phase, no zero-point energy; products in contact; closed-shell steps only; machine-learned potential, ±0.7 kcal/mol)

(barrier, reaction energy; kcal/mol)
C=C[C@]1(CF)NNC[C@H]1Cl | C=CC1(CF)C=CN[NH2+]1.[Cl-] | 75.4 | +7.3
C[C@H]1SC[C@@H](O)[C@@H]1CCl | C=C1C(O)C[SH+]C1C.[Cl-] | 71.7 | +39.5
C=C[C@]1(CF)NNC[C@H]1Cl | C=C[NH+]1CC=C(CF)N1.[Cl-] | 77.6 | +10.2
NC#CC(N)(Cl)N1CC1 | N=C=C=C(N)[NH+]1CC1.[Cl-] | 47.6 | -2.2